Calculated reactions, lowest barriers found (gas phase, no zero-point energy; reactants and products apart; closed-shell steps only; from a machine-learned potential, ±3 kJ/mol)

**CC1=NCC1.COC(=O)ON**

| product | barrier (kJ/mol) | reaction energy (kJ/mol) | kind |
|---|---|---|---|
| CO[C@@](O)(ON)[C@]1(C)CC=N1 | 247 | 13 | addition |
| CO[C@@](O)(ON)[C@@]1(C)CC=N1 | 250 | 5 | addition |

* * *

**C[C@]1(F)[C@@H](Br)[C@]2(C)N=CN1N2**

| product | barrier (kJ/mol) | reaction energy (kJ/mol) | kind |
|---|---|---|---|
| C/C(F)=C/Br.Cc1ncn[nH]1 | 111 | -48 | retro-[4+2] cycloaddition |
| CC1=NN(C=N)[C@@](C)(F)[C@H]1Br | 365 | -67 |  |

* * *

**CC/C(Cl)=C1\CCCNS1**

| product | barrier (kJ/mol) | reaction energy (kJ/mol) | kind |
|---|---|---|---|
| CCC(Cl)C(=S)CCC=N | 248 | 6 |  |
| CC=C=C1CCCNS1.Cl | 272 | 120 | loss of hydrogen chloride |
| C/C=C(\Cl)C(=S)CCCN | 297 | 28 |  |
| C/C=C(/Cl)C(=S)CCCN | 327 | 37 |  |
| CC[C@@H](Cl)[C@@]12CCCN1S2 | 356 | 11 |  |